Calculated reactions, lowest barriers found (gas phase, no zero-point energy; reactants and products apart; closed-shell steps only)

reaction, reaction energy, barrier (eV)
C/C(=C/O)OC#CN>>C/C(=C/[O-])OC=C=[NH2+],+0.98 ± 0.03,1.34 ± 0.03
C/C(=C/O)OC#CN>>C=C=CO.NC=C=O,+0.23 ± 0.03,1.87 ± 0.03
C/C(=C/O)OC#CN>>C[C@]12O[C][C@@]1(N)[C@H]2O,+1.38 ± 0.02,1.89 ± 0.02
C/C(=C/O)OC#CN>>NC1[C]O/C(=C\O)C1,-0.02 ± 0.03,2.53 ± 0.02
NCCSC1=CC([SiH3])CCC1>>C=CN.[SiH3]C1CCCC(=S)C1,+0.73 ± 0.03,2.09 ± 0.03
NCCSC1=CC([SiH3])CCC1>>[SiH3][C@H]1CCC[C@@H]2SCCN[C@@H]12,-0.62 ± 0.03,2.66 ± 0.03
NCCSC1=CC([SiH3])CCC1>>C=N.CSC1=CC([SiH3])CCC1,+1.02 ± 0.03,4.63 ± 0.03
CCCC=N.[CH2-][S+](C)C>>[CH2-][S+](C)CC(N)CCC,-0.89 ± 0.03,3.67 ± 0.03
CNO[C@H]1[BH2-][C@@]1(CS)C(C)=[NH2+]>>CNO[C@H]1[BH2-][C@](C)([NH3+])[C@]12CS2,+1.21 ± 0.03,1.54 ± 0.03
CNO[C@H]1[BH2-][C@@]1(CS)C(C)=[NH2+]>>C=N.CC(=[NH2+])[C@]1(CS)[BH2-][C@@H]1O,-0.72 ± 0.03,3.19 ± 0.03
N#CC(=C=C=O)C1CC1>>C=C/C=C(/C#N)C=C=O,-1.07 ± 0.03,2.06 ± 0.09
N#CC(=C=C=O)C1CC1>>C=CCC(=C=C=O)C#N,-0.11 ± 0.03,2.49 ± 0.09
N#CC(=C=C=O)C1CC1>>N#C[C@]1(C#CO)[C@H]2C[C@H]21,+1.68 ± 0.03,3.85 ± 0.03
C=CC/N=N/N.CC1(N)CC1>>C[C@H](C/N=N/N)[C@@H]1C[C@@]1(C)N,-1.18 ± 0.03,4.05 ± 0.03
CC(C)(CCl)C(=O)C=S>>CC1(C)CSC(Cl)C1=O,-0.90 ± 0.03,2.20 ± 0.03
CC(C)(CCl)C(=O)C=S>>C=C(C)C.O=C(Cl)C=S,+0.85 ± 0.03,2.41 ± 0.03
CC(C)(CCl)C(=O)C=S>>CC(C)(CCl)C(O)=C=S,+0.60 ± 0.03,2.84 ± 0.09
CC(C)(CCl)C(=O)C=S>>CCC(C)(Cl)C(=O)C=S,+0.05 ± 0.03,2.94 ± 0.03
NC/C(CCl)=N/N>>C=C(CN)N=N.Cl,+0.99 ± 0.02,1.35 ± 0.02
NC/C(CCl)=N/N>>N/C=C(\CCl)NN,+0.40 ± 0.02,2.88 ± 0.02
NC/C(CCl)=N/N>>N=NC(CN)CCl,+0.32 ± 0.02,3.32 ± 0.02
CNOC#CS.N/C=C\OCBr>>CNOC(=C=S)C(CN)OCBr,-1.69 ± 0.04,1.06 ± 0.04
CNOC#CS.N/C=C\OCBr>>CN(OC#CS)C(N)COCBr,-0.90 ± 0.04,2.59 ± 0.04
C1=C2SOCC2C1>>C=CC1=CCOS1,-0.79 ± 0.02,1.27 ± 0.02
CCC[C@H]1OC(=O)[Si@@H]1Br>>CCC[C@H]1O[Si@@H]1Br.[C-]#[O+],+0.15 ± 0.03,1.08 ± 0.03
CCC[C@H]1OC(=O)[Si@@H]1Br>>CCCC=O.O=C=[SiH]Br,+1.56 ± 0.03,1.61 ± 0.03
CCC[C@H]1OC(=O)[Si@@H]1Br>>CCC/C=[SiH]/Br.O=C=O,+0.27 ± 0.03,2.07 ± 0.09
CCC[C@H]1OC(=O)[Si@@H]1Br>>CCCC(O)[Si](Br)=C=O,+0.88 ± 0.03,2.52 ± 0.03
O=c1o[nH]cc1O.[O-]C12C#S1=[N+]2Br>>O=C1N(Br)S[C@]12[C@@H]1NOC(=O)[C@@]12O,-2.06 ± 0.04,-0.15 ± 0.04
O=c1o[nH]cc1O.[O-]C12C#S1=[N+]2Br>>O=C=C(Oc1c[nH]oc1=O)SNBr,-1.85 ± 0.04,0.97 ± 0.04